Calculated barriers (electronic energies, gas phase; relative to separate molecules; from a machine-learned potential)

reaction, barrier (kJ/mol)
CC1OC=C=CN1N >> C/C=[N+](/N)C=C=C[O-]  90 ± 2
CC1OC=C=CN1N >> C#C/C=N/N.CC=O  93 ± 2
CC1OC=C=CN1N >> C=C=CN(N)C(C)=O  179 ± 2
CC1OC=C=CN1N >> C#CCN(N)C(C)=O  221 ± 2
CC1(O)OCCC1=C=O >> CC1=C(C(=O)O)CCO1  152 ± 2
CC1(O)OCCC1=C=O >> CC(=O)C(=C=O)CCO  187 ± 2
CC1(O)OCCC1=C=O >> CC(=O)OCCC=C=O  206 ± 2
CC1(O)OCCC1=C=O >> C=C1OCCC1=C=O.O  251 ± 2
CC1(O)OCCC1=C=O >> C=C(O)OCCC#CO  258 ± 2
CC1(O)OCCC1=C=O >> C/C(O)=C(\C=O)CC=O  280 ± 2
CC1(O)OCCC1=C=O >> C.O=C=C1CCOC1=O  341 ± 2
O=C1/C(=C/Cl)SC1O >> O=CC(=O)/C(S)=C/Cl  157 ± 2
O=C1/C(=C/Cl)SC1O >> O=CC(=O)C(=S)CCl  205 ± 2
C=C(C#N)CO.OCC[SiH3] >> CC(=C=N[SiH2]CCO)CO  182 ± 3
C=C(C#N)CO.OCC[SiH3] >> N#CC(CO)C[SiH2]CCO  278 ± 3
C=C(C#N)CO.OCC[SiH3] >> C=C(CO)C(=N)C([SiH3])CO  394 ± 3